Isomers, calculated energies in eV (electronic energies, gas phase; best shapes found)

O=C1COC(=O)S1  0.00
O=C1COC(=S)O1  0.50 ± 0.02
Oc1coc(=S)o1  1.44 ± 0.02

---

CCN(C)/C(F)=C(/N)C=O  0.00
CCO/C=C(N)\C(F)=N\C  0.40 ± 0.03
CCN(C)/C(F)=C1/NC1O  1.74 ± 0.03
C/C=[N+](\C)C(F)/C(N)=C\[O-]  1.81 ± 0.03

---

C/C(=C\O)C(C)(C)C  0.00
CC1(C)CC1(C)CO  0.44 ± 0.01
CC(C)(C)C1(C)CO1  0.46 ± 0.01
CC(C)CC1(C)CO1  0.55 ± 0.01

---

OC1COCCP1  0.00
C[C@@H]1OC[C@H](O)P1  0.00
C[C@@H]1OC[C@H](P)O1  0.20 ± 0.02
C=COCC(O)P  0.86 ± 0.02

---

N[SiH]1CC(=O)CCO1  0.00
N/C=C1/CCO[SiH2]O1  0.82 ± 0.02
NC1[SiH2]OCCC1=O  1.59 ± 0.02
C=CC(=O)C(N)[SiH2]O  1.91 ± 0.02
N[C@@H]1[SiH2]OC[C@@H]1C=O  2.18 ± 0.02
C=CO[SiH2]C(N)C=O  2.62 ± 0.02
NC([SiH3])C(=O)CC=O  3.35 ± 0.02

---

C=NCC(=O)CCC#N  0.00
C=NCCC(=O)CC#N  0.03 ± 0.03
C=N/C=C\C(O)CC#N  0.46 ± 0.03
C=NCC(O)/C=C/C#N  0.50 ± 0.03
C=NCC(O)/C=C\C#N  0.52 ± 0.03
C=NC[C@@H]1O[C@H]1CC#N  1.09 ± 0.03
C=C=NC(C=O)CN=C  1.57 ± 0.03